Isomers by computed energy, kcal/mol (gas phase, electronic energies; best shapes found; machine-learned potential)

isomer,energy
C=C(N)C(=O)OC(C)=O,0.0
C=C(O)OC(=O)C(=C)N,19.0 ± 0.6
C=C1OCC(N)C(=O)O1,19.6 ± 0.6
CC(=O)OCC(N)=C=O,21.2 ± 0.6
C=C(O)OCC(N)=C=O,47.8 ± 0.6
C#COCC(N)C(=O)O,51.4 ± 0.6

isomer,energy
COC(C)(C)[N+](=O)/C=C/C(C)C,0.0
CC(C)/C=C/[N+](=O)OC(C)(C)C,13.9 ± 0.8
C/C=C\C=[N+](/OC)OC(C)(C)C,16.1 ± 0.8

isomer,energy
N=C1C=NC(=S)CC1,0.0
N=C1C=NC(S)=CC1,4.2 ± 0.6
CCC(=S)/N=C\C#N,6.3 ± 0.6
N=C1C=[NH+]C([S-])=CC1,21.0 ± 2.1
S=C1CCC2=NC2N1,21.7 ± 0.6
NC1=C=NC(=S)CC1,41.3 ± 0.6

isomer,energy
CCC1CPC1=O,0.0
CCC1(C=O)CP1,0.9 ± 0.5
C=C(CC)C(=O)P,5.5 ± 0.5
CCC(=C=O)CP,11.1 ± 0.5

isomer,energy
C=C[Si@H]1SC[C@H]1C,0.0
C=C[SiH2]SC(=C)C,11.8 ± 0.5
C=C[SiH2]C1(C)CS1,22.9 ± 0.5
C=C[SiH2]/C(C)=C/S,25.0 ± 0.5
C=C[SiH2]/C(C)=C\S,27.0 ± 0.5
C=C[SiH2]C(=C)CS,28.9 ± 0.5

isomer,energy
[N-]=[N+]=Cc1ccncc1,0.0
C1=CC2=CN=NC2C=N1,22.5 ± 0.6
C1=C[C@]23C=NN2[C@@H]3C=N1,62.6 ± 0.7

isomer,energy
C/C=C/C(/C=N/C[SiH3])=N/C,0.0
C=NC(/C=C/C)=C/NC[SiH3],4.3 ± 0.7
C/C=C/C(=N/C)[C@H]1N[C@@H]1[SiH3],10.2 ± 0.7
C/N=C1/C[C@H](C)[SiH2][C@H]2N[C@H]12,11.2 ± 0.7
C/C=C/C(=N/C)C1[NH2+][C-]1[SiH3],58.2 ± 0.7

isomer,energy
CC/C(CS)=N\C,0.0
CC/C(=C\S)NC,1.0 ± 0.5
CC/C(C[S-])=[NH+]\C,11.6 ± 0.5

isomer,energy
CC(O)CC(N)(N)F,0.0
CC(O)C(N)(N)CF,11.5 ± 0.6
C[C@H](O)[C@](N)([NH3+])[CH-]F,74.3 ± 0.6

isomer,energy
[C-]#[N+]C(C)C[SiH3],0.0
C=C([SiH3])/N=C/C,0.7 ± 0.4
CC1CC([SiH3])=N1,8.4 ± 0.4
CC1CC(=[SiH2])N1,28.3 ± 0.4